Computed reactions, easiest found (gas phase, electronic energies; reactants and products apart; closed-shell steps only)

reaction, barrier, reaction energy (kJ/mol)
C=C1N[SiH2]1.CC#CC(O)F>>CC#CC(F)O[SiH2]C(C)=N  69 ± 3  -249 ± 3
C=C1N[SiH2]1.CC#CC(O)F>>C/C=C(/CC1=N[SiH2]1)C(O)F  103 ± 3  -183 ± 3
C=C(Cl)[C-]1C2O[S+]12.N[C@]12C[C@H]1N2>>C=C(Cl)[C@H]1SO[C@@H]1N[C@]12C[C@H]1N2  220 ± 4  -85 ± 4
C=C(Cl)[C-]1C2O[S+]12.N[C@]12C[C@H]1N2>>C/C(Cl)=C1\SO[C@@H]1N[C@]12C[C@H]1N2  253 ± 4  -95 ± 4
CC=C=C=C(C)ON>>CC#C/C=C\C.N=O  196 ± 2  72 ± 2
CCC(C)C1([SiH3])CCC1>>C=C[C@](C)([SiH3])[C@@H](C)CC  338 ± 9  -9 ± 3
CCC(C)C1([SiH3])CCC1>>CCC(C)[SiH2]C1CCC1  435 ± 9  -19 ± 3
CCC(C)C1([SiH3])CCC1>>C/C=C/C.[SiH3]C1CCC1  440 ± 3  95 ± 3